[R]N(OC(F)(F)F)C(=O)O (loss of carbon dioxide): calculated barriers for 5 substituents R (electronic energies, gas phase; closed-shell steps only; lowest routes found; ±3 kJ/mol)

R = allyl: C=CCN(OC(F)(F)F)C(=O)O → C=CCNOC(F)(F)F.O=C=O

barrier, kJ/mol
O=C(O)N(OC(F)(F)F)C1CC1 → FC(F)(F)ONC1CC1.O=C=O: 169
NN(OC(F)(F)F)C(=O)O → NNOC(F)(F)F.O=C=O: 174
C=CCN(OC(F)(F)F)C(=O)O → C=CCNOC(F)(F)F.O=C=O: 176
NCN(OC(F)(F)F)C(=O)O → NCNOC(F)(F)F.O=C=O: 179
O=C(O)NOC(F)(F)F → NOC(F)(F)F.O=C=O: 190